Calculated reaction path (gas phase, electronic energies; ±0.6 kcal/mol)

O=C=CCC1CO1.[F-] → O=C=CCC([O-])CF

Reactant (Å):
C 0.75 1.10 -1.01
C 0.62 0.02 0.04
C 1.70 1.14 -1.90
O 2.57 1.17 -2.69
C -0.67 -0.75 -0.15
C -1.53 -0.96 1.00
O -1.86 0.02 -0.01
H 0.01 1.90 -1.04
H 1.46 -0.67 -0.03
H 0.61 0.43 1.06
H -0.71 -1.44 -0.99
H -1.17 -0.53 1.95
H -2.21 -1.81 1.00
F 0.16 0.36 2.88

Transition state (Å), 10.8 kcal/mol above it:
C 0.70 1.24 -1.09
C 0.60 0.28 0.08
C 1.75 1.37 -1.85
O 2.71 1.48 -2.52
C -0.70 -0.49 -0.02
C -1.31 -0.94 1.20
O -1.86 0.30 0.07
H -0.17 1.83 -1.33
H 1.44 -0.40 0.11
H 0.59 0.85 1.01
H -0.68 -1.20 -0.85
H -1.14 -0.37 2.10
H -2.07 -1.68 1.17
F -0.12 -2.31 2.02

Product (Å), at -11.3 kcal/mol:
C 0.68 1.17 -1.10
C 0.57 0.27 0.10
C 1.76 1.39 -1.79
O 2.74 1.60 -2.41
C -0.83 -0.40 0.04
C -1.08 -1.15 1.34
O -1.82 0.50 -0.14
H -0.27 1.62 -1.40
H 1.37 -0.47 0.14
H 0.60 0.87 1.02
H -0.76 -1.17 -0.77
H -1.09 -0.45 2.17
H -2.03 -1.67 1.28
F -0.09 -2.13 1.63

Bond lengths, start to saddle to product (Å; atoms in order): C6-O7 1.45, 1.76, 2.33; C6-F14 2.85, 1.99, 1.42